Computed reactions, easiest found (gas phase, no zero-point energy; relative to the pair in contact; products in contact)

C#N.C[S-]

| product | barrier (kJ/mol) | reaction energy (kJ/mol) |
|---|---|---|
| CS.[C-]#N | 19 ± 1 | 16 ± 1 |
| C/N=C\[S-] | 291 ± 8 | -23 ± 1 |

* * *

C[S-].N#CC(N)=O

| product | barrier (kJ/mol) | reaction energy (kJ/mol) |
|---|---|---|
| CS.N#CC(=N)[O-] | 12 ± 2 | 1 ± 2 |
| CSC#N.N[C-]=O | 216 ± 2 | 203 ± 2 |

* * *

C[S-].N#CC1CO1

| product | barrier (kJ/mol) | reaction energy (kJ/mol) |
|---|---|---|
| CSCC([O-])C#N | 40 ± 2 | -95 ± 2 |
| CSOC[CH-]C#N | 112 ± 2 | -6 ± 2 |
| CS.N#C/C=C\[O-] | 155 ± 9 | -157 ± 2 |
| CSN=C=CC[O-] | 173 ± 9 | 114 ± 2 |
| C=C([O-])C#N.CS | 174 ± 9 | -121 ± 2 |
| CSCO[CH-]C#N | 181 ± 2 | 22 ± 2 |

* * *

C=[NH2+].N#Cc1cccs1

| product | barrier (kJ/mol) | reaction energy (kJ/mol) |
|---|---|---|
| NCN=C=C1C=CC=[S+]1 | 16 ± 3 | 13 ± 3 |
| N#CC1(C=[NH2+])C=CCS1 | 294 ± 3 | 63 ± 3 |
| [NH2+]=CN=C=C1CC=CS1 | 296 ± 3 | 107 ± 3 |

* * *

C=[NH2+].CN(C)C#N

| product | barrier (kJ/mol) | reaction energy (kJ/mol) |
|---|---|---|
| C[N+](C)=C=NCN | 5 ± 2 | -3 ± 2 |
| C=N.C[N+]1=C(N)C1 | 429 ± 2 | 65 ± 2 |

* * *

C=[NH2+].N#CC1CCC1

| product | barrier (kJ/mol) | reaction energy (kJ/mol) |
|---|---|---|
| NC[N+]#CC1CCC1 | 15 ± 2 | 13 ± 2 |
| [NH3+]CN=C=C1CCC1 | 152 ± 2 | 85 ± 2 |
| N#C[C@@H]1CC[C@@H]1C[NH3+] | 300 ± 2 | -39 ± 2 |

* * *

C=[NH2+].N#Cc1ccc(N)cc1

| product | barrier (kJ/mol) | reaction energy (kJ/mol) |
|---|---|---|
| NCN=C=C1C=CC(=[NH2+])C=C1 | 5 ± 3 | -7 ± 3 |

* * *

C[O-].N#CC1CC1

| product | barrier (kJ/mol) | reaction energy (kJ/mol) |
|---|---|---|
| CO.N#C[C-]1CC1 | 7 ± 2 | -3 ± 2 |
| CO.N#CC1[CH-]C1 | 54 ± 2 | 51 ± 2 |
| COC1CC1.[C-]#N | 207 ± 2 | -14 ± 2 |
| [CH2-]C(C#N)COC | 267 ± 3 | 57 ± 2 |